Computed reactions and barriers (electronic energies, gas phase; products apart; closed-shell steps only; from a machine-learned potential)

NC(=O)CC(O)C[NH:1][N+]([O-])=[O:2]>>NC(=O)CC(O)C/[N:1]=[N+](\[O-])[OH:2]
broken N1–H3; formed O2–H3
barrier 1.75 ± 0.03 eV; ΔE = 0.43 ± 0.03 eV

NC(=O)CC(O)[CH2:1][NH:2][N+:3]([O-])=[O:4]>>NC(=O)CC(O)[CH:1]=[NH:2].O=[N:3][OH:4]
broken C1–H5, N2–N3; formed O4–H5
barrier 2.33 ± 0.03 eV; ΔE = 0.18 ± 0.03 eV

C[O:5][O:4][CH2:1][CH:2](CO)[OH:3]>>C[OH:5].OC[CH:2]=[O:3].[CH2:1]=[O:4]
broken C1–C2, O3–H6, O4–O5; formed O5–H6
barrier 1.72 ± 0.02 eV; ΔE = -1.08 ± 0.01 eV

C[O:3][O:2][CH2:1]C(O)CO>>C[OH:3].OCC(O)[CH:1]=[O:2]
broken C1–H4, O2–O3; formed O3–H4
barrier 1.95 ± 0.09 eV; ΔE = -2.07 ± 0.01 eV

COOC[CH:1](O)[CH2:2][OH:3]>>COOC[C:1](O)=[CH2:2].[OH2:3]
broken C1–H4, C2–O3; formed O3–H4
barrier 3.34 ± 0.01 eV; ΔE = 0.51 ± 0.01 eV

COOC[CH:1]([OH:2])[CH2:3]O>>COOC/[CH:1]=[CH:3]/O.[OH2:2]
broken C1–O2, C3–H4; formed O2–H4
barrier 3.50 ± 0.01 eV; ΔE = 0.58 ± 0.01 eV

COOC[CH:1](O)[CH2:2][OH:3]>>COOC[CH2:1]O.[CH2:2]=[O:3]
broken C1–C2, O3–H4; formed C1–H4
barrier 4.47 ± 0.01 eV; ΔE = 1.06 ± 0.01 eV

O[P:2](O)(OCC(CC(F)(F)F)[OH:1])=[O:3]>>O[P:2]1(O)([OH:3])OCC(CC(F)(F)F)[O:1]1
broken O1–H4; formed O1–P2, O3–H4
barrier 1.29 ± 0.04 eV; ΔE = 0.34 ± 0.04 eV

O=P(OCC(O)CC(F)(F)F)([OH:1])[OH:2]>>[O-]P(OCC(O)CC(F)(F)F)([OH2+:1])=[O:2]
broken O2–H3; formed O1–H3
barrier 2.15 ± 0.04 eV; ΔE = 1.24 ± 0.04 eV

OC(CC(F)(F)F)[CH2:1]O[P:2](O)(O)=[O:3]>>O[C@H](CC(F)(F)F)[C@H:1]1O[P:2]1(O)(O)[OH:3]
broken C1–H4; formed C1–P2, O3–H4
barrier 3.17 ± 0.04 eV; ΔE = 2.08 ± 0.04 eV

OC(CO[P:1](O)(O)=[O:2])C[C:3](F)(F)[F:4]>>OC1CO[P:1](O)(O)([F:4])[O:2][C:3](F)(F)C1
broken C3–F4; formed P1–F4, O2–C3
barrier 3.91 ± 0.04 eV; ΔE = 0.49 ± 0.04 eV

C=CC[CH:2]([CH2:1][O:4][OH:5])[OH:3]>>C=CC[CH:2]=[O:3].[CH2:1]=[O:4].[OH2:5]
broken C1–C2, O3–H6, O4–O5; formed O5–H6
barrier 1.62 ± 0.02 eV; ΔE = -1.44 ± 0.01 eV

OOC[CH:1]([OH:2])[CH2:3]C=[CH2:4]>>C(=[CH2:3])[CH3:4].OOC[CH:1]=[O:2]
broken C1–C3, O2–H5; formed C4–H5
barrier 2.08 ± 0.01 eV; ΔE = 0.67 ± 0.01 eV

OO[CH2:1][CH:2](O)[CH2:3]C=[CH2:4]>>C(=[CH2:3])[CH3:4].OO/[CH:1]=[CH:2]\O
broken C1–H5, C2–C3; formed C4–H5
barrier 2.72 ± 0.01 eV; ΔE = 1.00 ± 0.01 eV

OOCC(C[CH:2]=[CH2:3])[OH:1]>>OOC[C@@H]1C[C@H:2]([CH3:3])[O:1]1
broken O1–H4; formed O1–C2, C3–H4
barrier 3.09 ± 0.02 eV; ΔE = 0.27 ± 0.01 eV

C#CCC(O)C[NH:1][N+]([O-])=[O:2]>>C#CCC(O)C/[N:1]=[N+](\[O-])[OH:2]
broken N1–H3; formed O2–H3
barrier 1.76 ± 0.03 eV; ΔE = 0.43 ± 0.03 eV

C#CCC(O)[CH2:1][NH:2][N+:3]([O-])=[O:4]>>C#CCC(O)[CH:1]=[NH:2].O=[N:3][OH:4]
broken C1–H5, N2–N3; formed O4–H5
barrier 2.39 ± 0.03 eV; ΔE = 0.14 ± 0.03 eV

C#CCC(O)[CH2:1][NH:2][N+]([O-])=[O:3]>>C#CCC(O)[CH2:1][O:3][N+]([O-])=[NH:2]
broken C1–N2; formed C1–O3
barrier 3.28 ± 0.03 eV; ΔE = 0.81 ± 0.03 eV

[N-]=[N+:4]=[N:3][C:2](=O)[CH2:1]C(O)CCN>>N#[N:4].NCCC(O)[CH2:1][N:3]=[C:2]=O
broken C1–C2, N3–N4; formed C1–N3
barrier 1.34 ± 0.03 eV; ΔE = -2.34 ± 0.03 eV

NCCC(O)[CH2:1][C:2](=O)[N:3]=[N+]=[N-:4]>>NCCC(O)[CH:1]=[C:2]=O.[N+](=[N-:3])=[NH:4]
broken C1–H5, C2–N3; formed N4–H5
barrier 2.40 ± 0.03 eV; ΔE = 1.54 ± 0.03 eV